Lowest calculated barriers found (electronic energies, gas phase; relative to separate molecules; ±0.8 kcal/mol)

reactant: C=C/C=C/OC.NC/C=C\C=O
product: CO[C@H]1C=CC[C@@H](C=O)[C@H]1CN
reaction energy: -39 kcal/mol
barrier: 21 kcal/mol

reactant: C=C/C=C/OC.NC/C=C\C=O
product: CO/C=C/[C@H]1C[C@H](CN)C=CO1
reaction energy: -27 kcal/mol
barrier: 26 kcal/mol

reactant: C=C/C=C/OC.C=CC/C=C/C=O
product: C=CC[C@@H]1[C@H](OC)C=CC[C@H]1C=O
reaction energy: -35 kcal/mol
barrier: 21 kcal/mol

reactant: C=CC(=C)OC.CN(C)/C=C/C=O
product: COC1=CC[C@H](C=O)[C@@H](N(C)C)C1
reaction energy: -29 kcal/mol
barrier: 29 kcal/mol

reactant: C=CC(=C)OC.O=C/C=C\F
product: COC1=CCOC(/C=C\F)C1
reaction energy: -23 kcal/mol
barrier: 25 kcal/mol

reactant: C=CC(=C)OC.O=C/C=C\F
product: C=C[C@]1(OC)COC=C[C@H]1F
reaction energy: -21 kcal/mol
barrier: 40 kcal/mol

reactant: C=CC(=C)OC.O=C/C=C\F
product: C=C=C(CC(C=O)CF)OC
reaction energy: -6 kcal/mol
barrier: 51 kcal/mol

reactant: C=CC(=C)OC.O=C/C=C/CC(=O)O
product: COC1=CC[C@H](CC(=O)O)[C@@H](C=O)C1
reaction energy: -42 kcal/mol
barrier: 22 kcal/mol

reactant: C#CC/C=C/C=O.C=CC(=C)OC
product: C#C/C=C\[C@H](C=O)[C@@](C)(C=C)OC
reaction energy: -15 kcal/mol
barrier: 29 kcal/mol